Easiest reactions found, calculated (gas phase, electronic energies; products apart; closed-shell steps only; from a machine-learned potential)

Reactant: CCC(C)C(F)=C=O
Product: C[C@H]1[C@H](C)C1(F)C=O
Barrier: 2.04 ± 0.03 eV
Reaction energy: -0.36 ± 0.02 eV

Reactant: CCC(C)C(F)=C=O
Product: C[C@H]1CC[C@]1(F)C=O
Barrier: 2.20 ± 0.09 eV
Reaction energy: -0.53 ± 0.02 eV

Reactant: CCC(C)C(F)=C=O
Product: C/C=C/C.OC#CF
Barrier: 3.32 ± 0.03 eV
Reaction energy: +2.69 ± 0.02 eV

Reactant: CCC(C)C(F)=C=O
Product: C=CCC.OC#CF
Barrier: 3.35 ± 0.02 eV
Reaction energy: +2.80 ± 0.02 eV

Reactant: CCC(C)C(F)=C=O
Product: CCC1CC(O)=C1F
Barrier: 3.39 ± 0.03 eV
Reaction energy: -0.03 ± 0.02 eV

Reactant: CC1(CO)CC=C(F)S1
Product: C[C@]12CC[C@](F)(OC1)S2
Barrier: 2.44 ± 0.03 eV
Reaction energy: -0.46 ± 0.03 eV

Reactant: CC1(CO)CC=C(F)S1
Product: C/C(=C\O)C/C=C(/F)S
Barrier: 2.45 ± 0.09 eV
Reaction energy: +0.70 ± 0.03 eV

Reactant: CC1(CO)CC=C(F)S1
Product: C=C(CO)C/C=C(/F)S
Barrier: 2.49 ± 0.09 eV
Reaction energy: +0.89 ± 0.03 eV

Reactant: CC1(CO)CC=C(F)S1
Product: CC(/C=C\C(F)=S)CO
Barrier: 2.78 ± 0.03 eV
Reaction energy: +0.46 ± 0.03 eV

Reactant: CC1(CO)CC=C(F)S1
Product: C/C(=C\O)CCC(F)=S
Barrier: 2.89 ± 0.03 eV
Reaction energy: +0.28 ± 0.03 eV

Reactant: CC1(CO)CC=C(F)S1
Product: C=C(CO)CCC(F)=S
Barrier: 3.00 ± 0.03 eV
Reaction energy: +0.51 ± 0.03 eV

Reactant: O=C=C1CNOC1=O
Product: O=C1OC(=O)C12CN2
Barrier: 2.35 ± 0.10 eV
Reaction energy: -0.94 ± 0.02 eV

Reactant: O=C=C1CNOC1=O
Product: N=O.O=C=C1CC1=O
Barrier: 4.07 ± 0.03 eV
Reaction energy: +3.34 ± 0.02 eV

Reactant: O=C=C1CNOC1=O
Product: O=C=C1CN2OC12O
Barrier: 4.23 ± 0.03 eV
Reaction energy: +1.84 ± 0.02 eV

Reactant: N[C@H]1SN=C=NC2=C[C@@H]21
Product: N/C=C/C=C=NC1=NS1
Barrier: 0.54 ± 0.03 eV
Reaction energy: -0.78 ± 0.03 eV

Reactant: N[C@H]1SN=C=NC2=C[C@@H]21
Product: NC1SN=C1N=C1C=C1
Barrier: 2.64 ± 0.03 eV
Reaction energy: -0.41 ± 0.03 eV

Reactant: CB1CC12CCOC2
Product: CBCC1=CCOC1
Barrier: 0.77 ± 0.02 eV
Reaction energy: -0.55 ± 0.02 eV

Reactant: CB1CC12CCOC2
Product: CB/C=C1\CCOC1
Barrier: 2.21 ± 0.02 eV
Reaction energy: -0.70 ± 0.02 eV

Reactant: CB1CC12CCOC2
Product: C=C1CCOCB1C
Barrier: 2.99 ± 0.02 eV
Reaction energy: -0.97 ± 0.02 eV

Reactant: CCC([SiH3])/N=C/S
Product: CCC([SiH3])NC=S
Barrier: 1.28 ± 0.02 eV
Reaction energy: -0.41 ± 0.02 eV

Reactant: CCC([SiH3])/N=C/S
Product: CCC1[SiH2]N1CS
Barrier: 2.55 ± 0.02 eV
Reaction energy: +0.34 ± 0.02 eV

Reactant: CCC([SiH3])/N=C/S
Product: C=C.[SiH3]/C=N/CS
Barrier: 2.69 ± 0.02 eV
Reaction energy: +1.45 ± 0.02 eV

Reactant: CCC([SiH3])/N=C/S
Product: C=C.[SiH3]/C=N\CS
Barrier: 2.75 ± 0.02 eV
Reaction energy: +1.53 ± 0.02 eV

Reactant: CCC([SiH3])/N=C/S
Product: CC/C=N\[C]S.[SiH4]
Barrier: 2.91 ± 0.02 eV
Reaction energy: +2.21 ± 0.02 eV

Reactant: CCC([SiH3])/N=C/S
Product: CCC[SiH2]/N=C\S
Barrier: 3.21 ± 0.02 eV
Reaction energy: -1.02 ± 0.02 eV

Reactant: CCC([SiH3])/N=C/S
Product: CCC([SiH3])N=C=S.[H][H]
Barrier: 3.37 ± 0.02 eV
Reaction energy: +0.59 ± 0.02 eV

Reactant: CC(CO)C(=O)S
Product: CC(CO)C(O)=S
Barrier: 1.44 ± 0.02 eV
Reaction energy: +0.09 ± 0.02 eV

Reactant: CC(CO)C(=O)S
Product: C[C@H]1CO[C@]1(O)S
Barrier: 2.46 ± 0.02 eV
Reaction energy: +0.90 ± 0.02 eV

Reactant: CC(CO)C(=O)S
Product: C=C(C)C(=O)S.O
Barrier: 2.53 ± 0.02 eV
Reaction energy: +0.47 ± 0.02 eV

Reactant: CC(CO)C(=O)S
Product: CCCO.O=C=S
Barrier: 3.14 ± 0.02 eV
Reaction energy: -0.17 ± 0.02 eV

Reactant: [N-]=[N+]=N[C@H]1CCC[C@H]1C(F)(F)F
Product: N#N.N=C1CCCC1C(F)(F)F
Barrier: 1.78 ± 0.09 eV
Reaction energy: -2.41 ± 0.04 eV

Reactant: [N-]=[N+]=N[C@H]1CCC[C@H]1C(F)(F)F
Product: FC(F)(F)C1CCCC=N1.N#N
Barrier: 1.88 ± 0.09 eV
Reaction energy: -2.25 ± 0.04 eV

Reactant: CO[C@H]1CCC[C@H]1P(=O)(OC)OC
Product: COC1CC2CC1P2(O)(OC)OC
Barrier: 3.38 ± 0.04 eV
Reaction energy: +2.13 ± 0.04 eV

Reactant: CO[C@H]1CCC[C@H]1P(=O)(OC)OC
Product: CO[PH]1(OC)OCOC2CCCC21
Barrier: 4.57 ± 0.04 eV
Reaction energy: +1.84 ± 0.04 eV

Reactant: CP(C)(=O)[C@H]1CCC[C@@H]1CO
Product: CP1(C)(O)OCC2CCCC21
Barrier: 1.25 ± 0.03 eV
Reaction energy: +0.56 ± 0.03 eV

Reactant: CP(C)(=O)[C@H]1CCC[C@@H]1CO
Product: C=P(C)(O)C1CCCC1CO
Barrier: 2.58 ± 0.03 eV
Reaction energy: +1.65 ± 0.03 eV

Reactant: CP(C)(=O)[C@H]1CCC[C@@H]1CO
Product: CP(C)(O)=C1CCCC1CO
Barrier: 2.73 ± 0.03 eV
Reaction energy: +1.78 ± 0.03 eV

Reactant: CP(C)(=O)[C@H]1CCC[C@@H]1CO
Product: CP1(C)(O)C2CCC1C2CO
Barrier: 3.14 ± 0.03 eV
Reaction energy: +2.46 ± 0.03 eV

Reactant: CP(C)(=O)[C@H]1CCC[C@@H]1CO
Product: CO.CP(C)(=O)C1=CCCC1
Barrier: 3.89 ± 0.09 eV
Reaction energy: +1.15 ± 0.03 eV

Reactant: CP(C)(=O)[C@H]1CCC[C@@H]1CO
Product: C=O.CP(C)(=O)C1CCCC1
Barrier: 4.11 ± 0.03 eV
Reaction energy: +1.04 ± 0.03 eV

Reactant: NC[C@H]1CCC[C@@H]1C(=O)OO
Product: O=C1NC[C@H]2CCC[C@H]12.OO
Barrier: 2.02 ± 0.03 eV
Reaction energy: +0.73 ± 0.03 eV

Reactant: NC[C@H]1CCC[C@@H]1C(=O)OO
Product: OO[C@@]1(O)NC[C@H]2CCC[C@@H]21
Barrier: 3.25 ± 0.03 eV
Reaction energy: +0.62 ± 0.03 eV

Reactant: CP(C)(=O)[C@H]1CCC[C@H]1C(=O)O
Product: CP1(C)(O)OC(=O)C2CCCC21
Barrier: 0.81 ± 0.04 eV
Reaction energy: +0.49 ± 0.04 eV

Reactant: CP(C)(=O)[C@H]1CCC[C@H]1C(=O)O
Product: CP(C)(=O)C1CCCC1=C(O)O
Barrier: 2.29 ± 0.04 eV
Reaction energy: +0.64 ± 0.04 eV